Calculated relative energies of isomers, kcal/mol (gas phase, electronic energies; best shapes found; from a machine-learned potential, ±0.7 kcal/mol)

CC1=PCC(OC=O)=C1C  0.0
Cc1[pH]cc(OC=O)c1C  3.1
CC1=C(OC=O)C=PC1C  3.7